[3,3] sigmatropic shift: 12 computed examples (gas phase, electronic energies; machine-learned potential)

barrier, reaction energy in kJ/mol
C=NC(CC1=CS1)NC → C=C1SC1C/N=C/NC: 80 ± 3, -155 ± 3
CC1=CCOC1=S → C=CC1(C)SC1=O: 228 ± 9, 76 ± 2
N/C=N/OCC1=CP1 → C=C1P[C@@H]1[C@H](N)N=O: 186 ± 2, 10 ± 2
N/C=N/OCC1=CP1 → C=C1P[C@@H]1[C@@H](N)N=O: 164 ± 2, 16 ± 2
C=C(C)SC(C)C(C)=S → C/C=C(/C)SCC(C)=S: 90 ± 3, 2 ± 3
C=C(C)SC(C)C(C)=S → C/C=C(\C)SCC(C)=S: 67 ± 3, -1 ± 3
C=N[C@@H](C)[C@@](C)(O)/N=C(/O)S → C/C=N/CC(O)(S)/N=C(/C)O: 168 ± 3, -22 ± 3
C=CCO/C=C\N=C → C=CCC(C=O)N=C: 133 ± 2, -67 ± 2
C=N[C@@H](C)[C@@](C)(O)/N=C(/O)S → C/C=N/CC(O)(S)/N=C(\C)O: 212 ± 3, -12 ± 3
C=C=C(F)C1OC1=O → C=C1OC(=O)C=C1F: 118 ± 2, -244 ± 2
C=CO[C@@]1(C)C[C@@H]2CC2=C1C → CC1=C(C)[C@@]2(CC=O)C[C@H]2C1: 119 ± 2, -230 ± 2
C=CC1C=C(C)OC(=N)O1 → C/C1=C/C=C/CNC(=O)O1: 160 ± 3, 25 ± 3